Calculated reactions, lowest barriers found (gas phase, electronic energies; relative to separate molecules; products apart, ions in contact; closed-shell steps only)

# C=CNC(N)CC(C)=O
→ CC(=O)CC=N.CC=N: ΔE 15.8 ± 0.6 kcal/mol, Ea = 47.0 ± 0.6 kcal/mol
→ CC(=O)/C=C/N.CC=N: ΔE 10.8 ± 0.6 kcal/mol, Ea = 51.5 ± 0.6 kcal/mol
→ C=C/N=C(\N)CC(C)O: ΔE -3.0 ± 0.6 kcal/mol, Ea = 55.6 ± 0.6 kcal/mol
→ C=CN/C=C/C(C)=O.N: ΔE 9.9 ± 0.7 kcal/mol, Ea = 62.9 ± 0.7 kcal/mol
→ CC1=CC(N)NCCO1: ΔE 9.2 ± 0.6 kcal/mol, Ea = 63.2 ± 0.6 kcal/mol
→ C=CNC(N)CC(=C)O: ΔE 12.5 ± 0.6 kcal/mol, Ea = 72.3 ± 0.7 kcal/mol
# O/C(CCF)=[O+]\COC(F)(F)F
→ C=[O+]C(O)(F)CCF.O=C(F)F: ΔE 18.4 ± 0.8 kcal/mol, Ea = 46.6 ± 0.8 kcal/mol
→ C=O.O=C(F)F.[OH+]=C(F)CCF: ΔE 22.6 ± 0.8 kcal/mol, Ea = 49.3 ± 0.8 kcal/mol
→ C=C/C(O)=[O+]/COC(F)(F)F.F: ΔE 5.6 ± 0.8 kcal/mol, Ea = 55.2 ± 0.8 kcal/mol
→ C=[O+]C(F)(F)F.CCF.O=C=O: ΔE 23.5 ± 0.8 kcal/mol, Ea = 86.6 ± 0.9 kcal/mol
→ [OH2+]/C(=C/CF)OCOC(F)(F)F: ΔE 45.1 ± 0.8 kcal/mol, Ea = 87.3 ± 0.8 kcal/mol
→ O/C(CCF)=[O+]\CF.O=C(F)F: ΔE 2.1 ± 0.8 kcal/mol, Ea = 88.7 ± 0.8 kcal/mol
# N#CC#CC(=C=NN)N=N
→ N#CC#CC#CNN.N#N: ΔE -43.2 ± 0.7 kcal/mol, Ea = 15.8 ± 0.7 kcal/mol
→ N#CC=C=C=C=NN.N#N: ΔE -48.7 ± 0.7 kcal/mol, Ea = 16.1 ± 0.7 kcal/mol
# S=C1NCC[C@H]2CCB[C@H]12
→ SC1=NCC[C@H]2CCB[C@H]12: ΔE 10.1 ± 0.7 kcal/mol, Ea = 35.6 ± 0.7 kcal/mol
→ SC1=[NH+]CCC2CC[BH-]=C12: ΔE 2.1 ± 0.7 kcal/mol, Ea = 40.7 ± 0.7 kcal/mol
→ C=C[C@@H]1CC[NH+]=C2S[BH2-][C@H]21: ΔE 15.3 ± 0.7 kcal/mol, Ea = 55.3 ± 0.7 kcal/mol
→ C=C1CCNC(=S)C1BC: ΔE 8.7 ± 0.7 kcal/mol, Ea = 81.3 ± 2.1 kcal/mol
→ C=C[C@H]1CCB[C@@H]1C(=N)S: ΔE 23.4 ± 0.7 kcal/mol, Ea = 82.2 ± 0.7 kcal/mol
→ N=CC[C@H]1CCB[C@@H]1C=S: ΔE 28.0 ± 0.7 kcal/mol, Ea = 83.0 ± 0.7 kcal/mol
→ C=C[C@H]1CCB[C@@H]1C(N)=S: ΔE 11.1 ± 0.7 kcal/mol, Ea = 92.0 ± 0.7 kcal/mol
# CC(O)Br.S=C=C1C2=NC12
→ CC=O.S=C=C1C=NC1Br: ΔE -58.6 ± 0.7 kcal/mol, Ea = 2.4 ± 0.7 kcal/mol
# C#CCC(=C)Cl.O=C=C1CC1O
→ C=C(Cl)CC(=C)C(=O)C1=CC1O: ΔE -31.8 ± 0.8 kcal/mol, Ea = 36.0 ± 0.9 kcal/mol
→ C=C(Cl)CC(=C)C(=O)C1=C(O)C1: ΔE -33.4 ± 0.9 kcal/mol, Ea = 39.8 ± 0.9 kcal/mol
→ C#CCC(C)(Cl)C(=O)C1=C(O)C1: ΔE -20.3 ± 0.8 kcal/mol, Ea = 43.8 ± 0.9 kcal/mol
→ C#C/C=C(\Cl)CO/C=C1/CC1O: ΔE -6.2 ± 0.8 kcal/mol, Ea = 49.9 ± 0.8 kcal/mol
# CC1=C2OCC1(C)CO2
→ C[C@]12COC(=O)[C@@]1(C)C2: ΔE -102.4 ± 2.0 kcal/mol, Ea = 17.4 ± 2.0 kcal/mol
→ C=C1[C@@H]2OC[C@@]1(C)CO2: ΔE -76.2 ± 2.1 kcal/mol, Ea = 39.0 ± 2.0 kcal/mol
→ C[C@H]1C2=[O+][CH-][C@@]1(C)CO2: ΔE -5.9 ± 2.0 kcal/mol, Ea = 42.0 ± 2.0 kcal/mol
# OC12CNCP1C2
→ O=C1CNCPC1: ΔE -14.5 ± 0.5 kcal/mol, Ea = 43.9 ± 0.5 kcal/mol
→ CP1CNCC1=O: ΔE -15.4 ± 0.5 kcal/mol, Ea = 50.2 ± 2.1 kcal/mol
→ C=NCP1CC1O: ΔE 14.2 ± 0.5 kcal/mol, Ea = 102.5 ± 0.5 kcal/mol
# COC1(F)CCSC1
→ COC1=CSCC1.F: ΔE 18.0 ± 0.6 kcal/mol, Ea = 51.3 ± 0.6 kcal/mol
→ COC1=CCSC1.F: ΔE 17.3 ± 0.6 kcal/mol, Ea = 54.0 ± 0.6 kcal/mol
→ CO.FC1=CSCC1: ΔE 27.5 ± 0.6 kcal/mol, Ea = 78.2 ± 0.6 kcal/mol
→ CF.O=C1CCSC1: ΔE 11.7 ± 0.6 kcal/mol, Ea = 79.0 ± 0.6 kcal/mol
# COC[C@]1(N)C[C@@]1(F)Cl
→ C=C(F)C(=N)COC.Cl: ΔE 0.8 ± 0.6 kcal/mol, Ea = 26.7 ± 0.7 kcal/mol
→ COCC1(N)C=C1Cl.F: ΔE 33.4 ± 0.7 kcal/mol, Ea = 79.3 ± 0.6 kcal/mol
# C/C=C(/N)C[C@H](N)[C@H](C)N
→ CCC(=N)C[C@H](N)[C@H](C)N: ΔE -3.1 ± 0.7 kcal/mol, Ea = 65.3 ± 0.7 kcal/mol
→ C.C/C=C(/N)CC(N)C=N: ΔE 17.4 ± 0.7 kcal/mol, Ea = 89.8 ± 2.1 kcal/mol
→ C=CC(C)N.CC=C=N.N: ΔE 47.8 ± 0.7 kcal/mol, Ea = 93.0 ± 0.7 kcal/mol
→ C/C=C(/N)CCN.CC=N: ΔE 21.8 ± 0.7 kcal/mol, Ea = 105.2 ± 0.7 kcal/mol
# CC(C)C1CN1O
→ C=NC(O)C(C)C: ΔE -42.2 ± 0.5 kcal/mol, Ea = 57.9 ± 2.1 kcal/mol
→ CC(C)C1C=N1.O: ΔE -9.9 ± 0.5 kcal/mol, Ea = 63.0 ± 2.1 kcal/mol
→ CC(C)C1=NC1.O: ΔE -14.9 ± 0.5 kcal/mol, Ea = 65.6 ± 0.5 kcal/mol
→ CC(C)N1CC1O: ΔE -29.2 ± 0.5 kcal/mol, Ea = 98.6 ± 0.5 kcal/mol